Computed barriers and reaction energies (gas phase, electronic energies; reactants and products apart; closed-shell steps only; machine-learned potential)

C=C[CH:4]=[CH2:3].CC(C1=[CH:1]C(=O)NC1=O)=[O:2] → C=C[C@@H:4]1[O:2]C(C)=C2C(=O)NC(=O)[C@H:1]2[CH2:3]1 ([4+2] cycloaddition): formed C1–C3, O2–C4; activation energy 65 ± 4 kJ/mol, ΔE -132 ± 4 kJ/mol

C(C=[CH2:4])=[CH2:3].CC(=O)C1=CC(=O)[NH:2]C1=[O:1] → CC(=O)C1=CC(=O)[N:2]=C1[O:1][CH2:4]/C=C\[CH3:3] (addition): broken N2–H5; formed O1–C4, H5–C3; activation energy 184 ± 4 kJ/mol, ΔE +28 ± 4 kJ/mol

C=C[CH:4]=[CH2:3].CC(=O)C1=[CH:2]C(=O)NC1=[O:1] → C=C[C@@H:4]1[O:1]C2=C(C(C)=O)[C@@H:2](C(=O)N2)[CH2:3]1 ([4+2] cycloaddition): formed O1–C4, C2–C3; activation energy 244 ± 4 kJ/mol, ΔE +190 ± 4 kJ/mol

---

CP(C)C1=CC(=[O:2])[NH:1]C1=O.c1c[nH:4]c[cH:3]1 → C1=C[N:4]=C[CH2:3]1.CP(C)C1=CC([OH:2])=[N:1]C1=O (exchange): broken N1–H5, N4–H6; formed O2–H6, H5–C3; activation energy 155 ± 4 kJ/mol, ΔE +154 ± 4 kJ/mol

---

C[c:2]1cc[c:1](CN=C=N)cc1.[BH3:3] → C[C@H:2]1C=C[C@:1](CN=C=N)([BH2:3])C=C1 (addition): broken B3–H4; formed C1–B3, C2–H4; activation energy 148 ± 4 kJ/mol, ΔE +9 ± 4 kJ/mol

C[c:2]1cc[c:1](CN=C=N)cc1.[BH3:3] → C[C@:2]1([BH2:3])C=C[C@H:1](CN=C=N)C=C1 (addition): broken B3–H4; formed C1–H4, C2–B3; activation energy 162 ± 4 kJ/mol, ΔE +9 ± 4 kJ/mol

---

C[C:3](=C=[C:4](C)C(=O)Cl)[CH2:2][CH3:1] → C[C:3]#C[CH:4](C)C(=O)Cl.[CH2:1]=[CH2:2] (loss of ethylene): broken C1–H5, C2–C3; formed C4–H5; activation energy 257 ± 3 kJ/mol, ΔE +139 ± 3 kJ/mol

CC([CH2:1]C)=[C:2]=C(C)[C:3](Cl)=[O:4] → CC1=[C:2](/C(C)=[CH:1]\C)[C:3]1(Cl)[OH:4] (rearrangement): broken C1–H5; formed C2–C3, O4–H5; activation energy 259 ± 3 kJ/mol, ΔE +118 ± 3 kJ/mol

CCC([CH3:1])=[C:2]=C(C)[C:3](Cl)=[O:4] → CCC(=[CH2:1])[C:2]1=C(C)[C:3]1(Cl)[OH:4] (rearrangement): broken C1–H5; formed C2–C3, O4–H5; activation energy 262 ± 3 kJ/mol, ΔE +130 ± 3 kJ/mol

CC(C(=O)Cl)=[C:2]=C(C)[CH2:1]C → C/C(C(=O)Cl)=[CH:2]/C(C)=[CH:1]/C ([1,3] hydrogen shift): broken C1–H3; formed C2–H3; activation energy 266 ± 3 kJ/mol, ΔE -30 ± 3 kJ/mol

CCC([CH3:1])=[C:2]=C(C)C(=O)Cl → CCC(=[CH2:1])/[CH:2]=C(/C)C(=O)Cl ([1,3] hydrogen shift): broken C1–H3; formed C2–H3; activation energy 283 ± 3 kJ/mol, ΔE -21 ± 3 kJ/mol

CC(=C=[C:2](C)[C:3](=O)Cl)[CH2:1]C → C/C(C#[C:2]C)=[CH:1]/C.O=[CH:3]Cl (fragmentation): broken C1–H4, C2–C3; formed C3–H4; activation energy 306 ± 3 kJ/mol, ΔE +125 ± 3 kJ/mol

---

C=CC1=C[C:1](=[O:2])NC1=O.[FH:3] → C=CC1=C[C:1]([OH:2])([F:3])NC1=O (addition): broken F3–H4; formed C1–F3, O2–H4; activation energy 146 ± 3 kJ/mol, ΔE +18 ± 3 kJ/mol

C=C[C:2]1=[CH:1]C(=O)NC1=O.[FH:3] → C=C[C:2]1([F:3])C(=O)NC(=O)[CH2:1]1 (addition): broken F3–H4; formed C1–H4, C2–F3; activation energy 213 ± 3 kJ/mol, ΔE -21 ± 3 kJ/mol

O=C1NC(=O)[CH:1]=C1C=[CH2:2].[FH:3] → O=C1NC(=O)[CH2:1]/C1=C\[CH2:2][F:3] (addition): broken F3–H4; formed C1–H4, C2–F3; activation energy 220 ± 3 kJ/mol, ΔE -44 ± 3 kJ/mol

C=C[C:2]1=[CH:1]C(=O)NC1=O.[FH:3] → C=C[C@@H:2]1C(=O)NC(=O)[C@H:1]1[F:3] (addition): broken F3–H4; formed C1–F3, C2–H4; activation energy 239 ± 3 kJ/mol, ΔE -9 ± 3 kJ/mol

O=C1NC(=O)[CH:1]=C1C=[CH2:2].[FH:3] → O=C1NC(=O)[CH:1]([F:3])/C1=C/[CH3:2] (addition): broken F3–H4; formed C1–F3, C2–H4; activation energy 274 ± 3 kJ/mol, ΔE -28 ± 3 kJ/mol

O=C1NC(=O)[CH:1]=C1C=[CH2:2].[FH:3] → O=C1NC(=O)[CH2:1]/C1=C/[CH2:2][F:3] (addition): broken F3–H4; formed C1–H4, C2–F3; activation energy 289 ± 3 kJ/mol, ΔE -40 ± 3 kJ/mol

---

C[C@@H]1N[C:1](C)=C[C@H:2]1[O:3][CH2:4]CF → C[C@@H]1N[C@H:1](C)C=[CH:2]1.FC[CH:4]=[O:3] (fragmentation): broken C2–O3, C4–H5; formed C1–H5; activation energy 194 ± 3 kJ/mol, ΔE +66 ± 3 kJ/mol

CC1=[CH:1][C@@H](OCCF)[C@H:2]([CH3:3])[NH:4]1 → CC([CH2:1]C(OCCF)[CH:2]=[CH2:3])=[NH:4] (rearrangement): broken C2–N4, C3–H5; formed C1–H5; activation energy 292 ± 3 kJ/mol, ΔE +47 ± 3 kJ/mol

CC1=C[C@@H:1](OCCF)[C@H:2](C)[NH:3]1 → CC(/C=[C:1](/OCCF)[CH2:2]C)=[NH:3] (rearrangement): broken C1–H4, C2–N3; formed C2–H4; activation energy 337 ± 3 kJ/mol, ΔE +17 ± 3 kJ/mol

CC1=C[C@@H](OCCF)[C@H:1]([CH3:2])[NH:3]1 → CC1=CC(OCCF)[CH:1]=[N:3]1.[CH4:2] (loss of methane): broken C1–C2, N3–H4; formed C2–H4; activation energy 362 ± 9 kJ/mol, ΔE +88 ± 3 kJ/mol

C[C@H]1[C@H](OCCF)[CH:2]=[C:1](C)[NH:3]1 → C[C@@H]([C@H](OCCF)[C:2]#[C:1]C)[NH2:3] (rearrangement): broken C1–N3, C2–H4; formed N3–H4; activation energy 463 ± 3 kJ/mol, ΔE +120 ± 3 kJ/mol

---

O=C1NC(=O)[C:2]([N+](=O)[O-])=[CH:1]1.O[N+](=[O:3])[O-:4] → O=C1NC(=O)[C@:2]2([N+](=O)[O-])[C@H:1]1[O:3]N(O)[O:4]2 ([3+2] cycloaddition): formed C1–O3, C2–O4; activation energy 132 ± 4 kJ/mol, ΔE -35 ± 4 kJ/mol

---

C[BH2:3].C[C:1](CN=C=N)=[O:2] → C[CH:1](CN=C=N)[O:2][BH:3]C (addition): broken B3–H4; formed C1–H4, O2–B3; activation energy -1 ± 3 kJ/mol, ΔE -233 ± 3 kJ/mol